Calculated reactions, lowest barriers found (gas phase, electronic energies; relative to separate molecules; products apart, ions in contact)

C/C(CN)=N\C(F)=S

| product | barrier (kcal/mol) | reaction energy (kcal/mol) | kind |
|---|---|---|---|
| C=C(CN)/N=C(/F)S | 30 ± 1 | 8 ± 1 | [1,5] hydrogen shift |
| C=C(CN)N=C=S.F | 47 ± 1 | 4 ± 1 | loss of hydrogen fluoride |

---

C1=CC2(C1)CCN2

| product | barrier (kcal/mol) | reaction energy (kcal/mol) | kind |
|---|---|---|---|
| C=C/C=C1\CCN1 | 28 ± 1 | -15 ± 1 | ring opening |
| C=C/C=C1/CCN1 | 39 ± 1 | -15 ± 1 | ring opening |
| C=C.N=C1C=CC1 | 53 ± 2 | 9 ± 1 | retro-[2+2] cycloaddition |
| NCCC1=CC=C1 | 69 ± 2 | 26 ± 1 |  |
| C/C=C\C1=NCC1 | 84 ± 1 | -18 ± 1 |  |

---

S=c1cc[nH]s1.[C-]#[N+]C(=O)OCl

| product | barrier (kcal/mol) | reaction energy (kcal/mol) | kind |
|---|---|---|---|
| C#[N+]C(=O)OCl.[S-]c1ccns1 | 29 ± 1 | 27 ± 2 | hydrogen transfer between molecules |
| O/C(=N\[C]n1ccc(=S)s1)OCl | 39 ± 1 | -2 ± 1 | addition |

---

CN1C2=C[C@@H](F)C=C[C@@]21C

| product | barrier (kcal/mol) | reaction energy (kcal/mol) | kind |
|---|---|---|---|
| C=NC1=CC(F)CC=C1C | 44 ± 1 | -44 ± 1 |  |

---

CO[C@@](C)(F)[C@H]1CO1

| product | barrier (kcal/mol) | reaction energy (kcal/mol) | kind |
|---|---|---|---|
| C=C(OC)C1CO1.F | 54 ± 1 | 20 ± 1 | loss of hydrogen fluoride |
| CO/C(C)=C1\CO1.F | 58 ± 1 | 30 ± 1 | loss of hydrogen fluoride |
| COC(C)(F)C(C)=O | 62 ± 2 | -26 ± 1 |  |
| COC(C)(F)CC=O | 64 ± 2 | -23 ± 1 |  |
| CC(=O)C1CO1.CF | 80 ± 1 | 11 ± 1 | loss of fluoromethane |
| C[C@@]1(F)OC[C@@H]1CO | 81 ± 1 | -16 ± 1 |  |
| C/C(F)=C1\CO1.CO | 86 ± 1 | 37 ± 1 | loss of methanol |

---

C=CC1=CB1.CC(N)OCCl

| product | barrier (kcal/mol) | reaction energy (kcal/mol) | kind |
|---|---|---|---|
| CC=C=[BH-]/C=[NH+]/C(C)OCCl | 46 ± 1 | -10 ± 1 |  |
| C=C/C(=C/BOC(C)N)CCl | 61 ± 1 | -67 ± 1 |  |
| C[C@@H](N[C@H](C)C1=CB1)OCCl | 64 ± 1 | -18 ± 1 | addition |
| C[C@@H](N)O[C@@H](Cl)CCC1=CB1 | 79 ± 1 | -26 ± 1 | addition |

---

C=C(/C=C(/C)O)CN=N

| product | barrier (kcal/mol) | reaction energy (kcal/mol) | kind |
|---|---|---|---|
| C=C(C)/C=C(/C)O.N#N | 17 ± 1 | -53 ± 1 | loss of nitrogen |
| CC(=O)/C=C(\C)CN=N | 31 ± 1 | -3 ± 1 | [1,5] hydrogen shift |
| C=C(/C=C(/C)O)/C=N/N | 65 ± 1 | -10 ± 1 | [1,3] hydrogen shift |

---

CBC1(O)CO1.CC(N)C#CBr

| product | barrier (kcal/mol) | reaction energy (kcal/mol) | kind |
|---|---|---|---|
| CB(/C(=C/Br)[C@@H](C)N)[C@@]1(O)CO1 | 0 ± 1 | -52 ± 1 | addition |
| C[BH-]1C(Br)=C(C(C)N)C2(O)C[O+]12 | 15 ± 1 | -64 ± 1 |  |